Calculated start, saddle point and product (gas phase, no zero-point energy; machine-learned potential, ±0.03 eV)

NCC(=O)/N=C(\O)NO → NC/C(O)=N/C(=O)NO ([1,5] hydrogen shift)

Reactant (Å):
N 0.201 2.442 -1.929
C 0.377 1.051 -1.582
C -0.161 0.624 -0.234
O -0.788 1.418 0.480
N 0.105 -0.680 0.085
C -0.343 -1.110 1.245
O -0.995 -0.422 2.151
N -0.151 -2.400 1.543
O 0.725 -3.118 0.736
H 0.678 3.027 -1.255
H -0.776 2.691 -1.862
H -0.106 0.418 -2.329
H 1.434 0.787 -1.611
H -1.095 0.486 1.733
H -0.125 -2.694 2.505
H 0.899 -2.474 0.022

Transition state (Å), 0.09 eV above it:
N 0.150 2.467 -1.847
C 0.358 1.065 -1.575
C -0.135 0.555 -0.241
O -0.782 1.345 0.516
N 0.136 -0.715 0.059
C -0.333 -1.119 1.261
O -0.969 -0.387 2.092
N -0.122 -2.403 1.559
O 0.742 -3.149 0.763
H 0.622 3.030 -1.151
H -0.832 2.695 -1.765
H -0.132 0.462 -2.342
H 1.419 0.823 -1.641
H -1.008 0.627 1.466
H -0.155 -2.719 2.512
H 0.915 -2.528 0.032

Product (Å), at -0.02 eV:
N 0.158 2.442 -1.840
C 0.356 1.039 -1.562
C -0.131 0.527 -0.227
O -0.795 1.387 0.502
N 0.119 -0.703 0.101
C -0.354 -1.134 1.334
O -0.971 -0.453 2.169
N -0.113 -2.439 1.546
O 0.779 -3.136 0.727
H 0.634 3.010 -1.152
H -0.822 2.680 -1.776
H -0.142 0.441 -2.326
H 1.414 0.792 -1.630
H -1.038 0.888 1.341
H -0.136 -2.798 2.484
H 0.916 -2.497 0.006

Bond lengths, start to saddle to product (Å; atoms in order): O7–H14 1.00, 1.19, 1.58; O4–H14 1.59, 1.21, 1.01